[1,5] hydrogen shift, calculated barrier and reaction energy (gas phase, no zero-point energy; closed-shell steps only; from a machine-learned potential)

(barrier, reaction energy; kJ/mol)
C/C=N\C(C)=C(\Cl)C(C)C → C=C/N=C(/C)C(Cl)C(C)C: 175 ± 3, +9 ± 3
CC#CC([SiH3])=C=N → CC=C=C([SiH3])C#N: 253 ± 2, -84 ± 2
C/C=N\CNCC → C=C[N-]C[NH2+]CC: 166 ± 2, +156 ± 2
C=C(CO)C1=C(C)N1 → C=C1N/C1=C(\C)CO: 258 ± 2, -60 ± 2
C=N/C=C(\CC)NC → C/C=C(\C=N/C)NC: 180 ± 2, +25 ± 2
C=CC1=CC=C(O)C1=C → C=CC1=C=CC(O)=C1C: 525 ± 2, +247 ± 8
C=NC(=N)/C(C=O)=C/C → C=C/C(=C\O)C(=N)N=C: 125 ± 3, +21 ± 3
C/C=C(NCl)\C(C)=C\Br → C=C/C(NCl)=C(/C)CBr: 176 ± 3, -1 ± 3
C#C/C(COC)=C1\CC1Cl → C=C=C(COC)C1=CC1Cl: 237 ± 3, +28 ± 3
CC(=C/CN)/C(O)=N/O → CC(/C=C\N)=C(\O)NO: 175 ± 3, +45 ± 3